Computed reactions and barriers (gas phase, no zero-point energy; products apart, ions in contact; closed-shell steps only; machine-learned potential)

SC[SiH3-:1][O:2][OH:3] → SC[SiH2-:1]([OH:2])[OH:3] (rearrangement): broken Si1–H4, O2–O3; formed Si1–O3, H4–O2; reaction energy -418 ± 1 kJ/mol, barrier 55 ± 2 kJ/mol

S[CH2:1][SiH3-:2]O[OH:3] → O1[SiH3-:2][O:3]1.S[CH3:1] (loss of methanethiol): broken C1–Si2, O3–H4; formed C1–H4, Si2–O3; reaction energy -78 ± 1 kJ/mol, barrier 84 ± 1 kJ/mol

O[O:4][SiH3-:3][CH2:1][SH:2] → O[O:4][CH2:1][SiH3:3].[SH-:2] (fragmentation): broken C1–S2, Si3–O4; formed C1–O4; reaction energy 67 ± 2 kJ/mol, barrier 174 ± 1 kJ/mol

S[CH2:1][SiH3-][O:2][OH:3] → [OH-:3].[SH+]=[CH:1][SiH3-][OH:2] (loss of hydroxide): broken C1–H4, O2–O3; formed H4–O2; reaction energy 83 ± 8 kJ/mol, barrier 211 ± 2 kJ/mol

* * *

C1O[C@H]2N[SiH2:1][C@@H:2]1[O:3]S2 → C1O[C@H]2N[Si@@H:1]([CH2:2]1)[O:3]S2 (rearrangement): broken Si1–H4, C2–O3; formed Si1–O3, C2–H4; reaction energy -193 ± 2 kJ/mol, barrier 174 ± 2 kJ/mol

C1O[C@H:1]2[NH:2][SiH2][C@@H]1O[S:3]2 → C1O[CH:1]=[N:2][SiH2]C1O[SH:3] (rearrangement): broken C1–S3, N2–H4; formed S3–H4; reaction energy 4 ± 2 kJ/mol, barrier 179 ± 2 kJ/mol

N1[SiH2][C@H:2]2[CH2:1]O[C@@H]1S[O:3]2 → N1[SiH2][CH:2]=[CH:1]OC1S[OH:3] (rearrangement): broken C1–H4, C2–O3; formed O3–H4; reaction energy -36 ± 2 kJ/mol, barrier 200 ± 9 kJ/mol

C1O[C@H]2N[SiH2:1][C@@H:2]1[O:3][S:4]2 → C(OC([NH+]=[SiH-:1])[SH:4])[CH:2]=[O:3] (rearrangement): broken Si1–C2, Si1–H5, O3–S4; formed S4–H5; reaction energy 49 ± 2 kJ/mol, barrier 273 ± 9 kJ/mol

C1O[C@H:1]2N[SiH2][C@@H]1[O:2][S:3]2 → C1O[C@@:1]2([SH:3])N[SiH2][C@@H]1[O:2]2 (rearrangement): broken C1–H4, O2–S3; formed C1–O2, S3–H4; reaction energy -67 ± 2 kJ/mol, barrier 274 ± 3 kJ/mol

* * *

C[C@@H](O[N:2]=[CH2:1])[C@@H](C)[NH2:3] → C[C@H]1O[NH:2][CH2:1][NH:3][C@@H]1C (rearrangement): broken N3–H4; formed C1–N3, N2–H4; reaction energy -19 ± 2 kJ/mol, barrier 227 ± 2 kJ/mol

C[C@@H](O[N:2]=[CH2:1])[C@@H:3](C)[NH2:4] → CC(O[NH:2][CH3:1])[C:3](C)=[NH:4] (rearrangement): broken C3–H5, N4–H6; formed C1–H5, N2–H6; reaction energy 21 ± 2 kJ/mol, barrier 256 ± 9 kJ/mol

C=N[O:1][C@H:2](C)[C@@H:3](C)N → C/[CH:2]=[C:3](\C)N.C=N[OH:1] (fragmentation): broken O1–C2, C3–H4; formed O1–H4; reaction energy 58 ± 2 kJ/mol, barrier 296 ± 2 kJ/mol

C=NO[C@H](C)[C@@H:1]([CH3:2])[NH2:3] → C=NOC(C)[CH:1]=[CH2:2].[NH3:3] (loss of ammonia): broken C1–N3, C2–H4; formed N3–H4; reaction energy 76 ± 2 kJ/mol, barrier 316 ± 2 kJ/mol